Computed reactions and their energies (electronic energies, gas phase; products apart; closed-shell steps only; from a machine-learned potential)

Reactant: CC1=CCNC1=O
Product: CC1=C([O-])[NH+]=CC1
Reaction energy: 38.6 ± 0.5 kcal/mol

Reactant: CC1=CCNC1=O
Product: CC1=CCN=C1O
Reaction energy: 11.2 ± 0.5 kcal/mol

Reactant: CC1=CCNC1=O
Product: CC1=C([O-])[NH2+]C=C1
Reaction energy: 40.4 ± 0.5 kcal/mol

Reactant: CC1=CCNC1=O
Product: C/C=C/CN=C=O
Reaction energy: 18.1 ± 0.5 kcal/mol

Reactant: CC1=CCNC1=O
Product: Cc1cc[nH]c1O
Reaction energy: 12.1 ± 0.5 kcal/mol


Reactant: N=C1CCn2c1csc2=O
Product: NC1=CCn2c1csc2=O
Reaction energy: -0.6 ± 0.7 kcal/mol

Reactant: N=C1CCn2c1csc2=O
Product: [NH-]C1=CCN2C(=O)[S+]=CC12
Reaction energy: 62.4 ± 2.1 kcal/mol

Reactant: N=C1CCn2c1csc2=O
Product: [NH-]C1=CC[NH+]2C(=O)SC=C12
Reaction energy: 77.1 ± 0.7 kcal/mol

Reactant: N=C1CCn2c1csc2=O
Product: N#CCCn1ccsc1=O
Reaction energy: -0.2 ± 0.7 kcal/mol

Reactant: N=C1CCn2c1csc2=O
Product: CCn1c(C#N)csc1=O
Reaction energy: 0.4 ± 0.7 kcal/mol


Reactant: CC(=O)N(C)C=C=C=C=O
Product: CN1C=C=C2C(=O)OC21C
Reaction energy: 30.8 ± 0.7 kcal/mol


Reactant: CSNOCBN
Product: C=S.NBCON
Reaction energy: 19.4 ± 0.5 kcal/mol

Reactant: CSNOCBN
Product: CSB(N)CON
Reaction energy: -28.9 ± 0.5 kcal/mol